Calculated start, saddle point and product (gas phase, no zero-point energy; ±2 kJ/mol)

C=C=C(N)N(C)C → C=C=C([NH-])[NH+](C)C ([1,3] hydrogen shift)

Start (Å)
C -2.30 0.44 1.40
C -1.12 0.55 0.83
C 0.02 0.70 0.19
N 0.87 1.82 0.36
N 0.54 -0.25 -0.71
C 1.84 -0.79 -0.32
C -0.39 -1.30 -1.06
H -3.21 0.70 0.87
H -2.41 0.08 2.41
H 1.09 2.23 -0.54
H 0.45 2.51 0.97
H 1.74 -1.50 0.52
H 2.50 0.02 -0.01
H 2.28 -1.31 -1.16
H -1.31 -0.87 -1.43
H -0.62 -1.95 -0.21
H 0.06 -1.91 -1.85

Saddle point (Å), 201 kJ/mol above the start
C 0.97 2.55 0.08
C 0.43 1.44 0.52
C -0.26 0.37 0.85
N -1.02 -0.14 1.85
N -0.31 -0.83 -0.04
C -0.98 -0.58 -1.32
C 0.99 -1.49 -0.20
H 2.02 2.79 0.26
H 0.40 3.29 -0.47
H -1.01 -1.16 0.94
H -1.25 0.43 2.65
H -0.38 0.10 -1.93
H -1.95 -0.12 -1.11
H -1.12 -1.52 -1.84
H 1.66 -0.87 -0.78
H 0.84 -2.45 -0.70
H 1.41 -1.66 0.79

Product (Å), +146 kJ/mol from the start
C 0.51 2.54 -0.00
C 0.68 1.31 0.48
C -0.20 0.34 0.93
N -0.82 -0.00 2.02
N -0.31 -0.84 -0.04
C -0.67 -0.43 -1.41
C 0.90 -1.69 0.01
H 1.36 3.17 -0.25
H -0.47 2.98 -0.17
H -1.08 -1.35 0.40
H -0.78 0.75 2.69
H 0.13 0.20 -1.78
H -1.59 0.13 -1.37
H -0.78 -1.32 -2.03
H 1.72 -1.12 -0.41
H 0.72 -2.60 -0.57
H 1.10 -1.93 1.05

Changing bonds at start, saddle and product (Å; atoms numbered as listed): N4–H10 1.01, 1.37, 2.12; N5–H10 2.54, 1.25, 1.02